Isomers, calculated energies in kJ/mol (gas phase, electronic energies; best shapes found; machine-learned potential, ±3 kJ/mol)

isomer,energy
CC1(C)C(=O)N=C1C=N,0
CC1(C)C(=O)N2NC=C21,244
CC1(C)[C@]2(O)N3N=C[C@]312,380

isomer,energy
C=C[C@H]1O/C1=C\[C@H](C)Cl,0
C=C[C@H]1O/C1=C\[C@@H](C)Cl,0
C/C=C/OC#CC(C)Cl,53
CCC1OC1=C=C(C)Cl,57